[1,3] hydrogen shift, calculated reaction energy (gas phase, no zero-point energy; closed-shell steps only)

reaction energy in kcal/mol
NC(=O)CC(=O)O>>N/C(O)=C\C(=O)O  10.3 ± 0.5
CCc1cc(NC(C)=O)no1>>CCc1c/c(=N\C(C)=O)[nH]o1  20.6 ± 0.8
NC(=O)CCF>>N=C(O)CCF  12.1 ± 0.4
CC(Cl)NN(C)C>>C[C-](Cl)N[NH+](C)C  65.4 ± 0.5
NCC(N)=O>>N=C(O)CN  12.1 ± 0.3
NC(=O)C[SiH3]>>N=C(O)C[SiH3]  11.3 ± 0.3
CC(=O)NCC(N)=O>>CC(=O)N/C=C(\N)O  23.7 ± 0.6
CCC1C/C(=N\O)CC1=S>>CCC1CC(NO)=CC1=S  1.0 ± 0.7
S=C1CSCO1>>SC1=CSCO1  12.8 ± 0.4
CCc1cc(N)no1>>C/C=C1\C=C(N)[N-][OH+]1  71.0 ± 0.6